Substitution at carbon, calculated (electronic energies, gas phase; relative to the pair in contact; products in contact; closed-shell steps only; ±0.5 kcal/mol)

(barrier, reaction energy; kcal/mol)
C[O-].ClCC1CS1>>COCC1CS1.[Cl-]  6.3  -44.0
C[S-].ClC1CS1>>CSC1CS1.[Cl-]  22.8  -32.7
BrC1CS1.CC(=O)[O-]>>CC(=O)OC1CS1.[Br-]  24.6  -17.5
C=C[O-].ClC1CS1>>C=COC1CS1.[Cl-]  25.4  -24.7
CC(=O)[O-].ClC1CS1>>CC(=O)OC1CS1.[Cl-]  30.1  -7.1
FCC1CS1.[Br-]>>BrCC1CS1.[F-]  33.2  25.4
O=[N+]([O-])C1CS1.[Cl-]>>ClC1CS1.O=N[O-]  40.1  14.1
SC1CS1.[C-]#N>>N#CC1CS1.[SH-]  51.3  -9.5
SC1CS1.[Cl-]>>ClC1CS1.[SH-]  52.4  27.3
C=C[O-].CS(=O)C1CS1>>C=COC1CS1.CS[O-]  62.6  16.3